Isomers by computed energy, eV (gas phase, electronic energies; best shapes found; machine-learned potential)

| isomer | energy |
|---|---|
| CC=C=C(CC)CN=O | 0.00 |
| CC#CC1(CC)CN1O | 0.24 ± 0.03 |
| C=C=C=C(CC)CNO | 0.28 ± 0.03 |
| CCC1=C=C(C)N(O)C1 | 0.67 ± 0.03 |

| isomer | energy |
|---|---|
| CC1=CC(Br)C1=O | 0.00 |
| C=C=C(C)C(=O)Br | 0.11 ± 0.02 |
| CC(=C=O)/C=C\Br | 0.13 ± 0.02 |

| isomer | energy |
|---|---|
| C[C@H]1CC(C)(C)S[C@@H]1O | 0.00 |
| CCCC(C)(C)SC=O | 0.24 ± 0.03 |
| CC(C=O)CC(C)(C)S | 0.46 ± 0.03 |
| CC(C=S)CC(C)(C)O | 0.78 ± 0.03 |
| CC(C)=C[C@H](C)[C@@H](O)S | 0.78 ± 0.03 |

| isomer | energy |
|---|---|
| CC(=O)CCO | 0.00 |
| O=CCCCO | 0.35 ± 0.01 |
| OC1CCOC1 | 0.46 ± 0.01 |
| OC/C=C/CO | 0.93 ± 0.01 |
| OC/C=C\CO | 0.97 ± 0.01 |
| OCC1CCO1 | 1.16 ± 0.01 |
| OC[C@H]1C[C@@H]1O | 1.19 ± 0.01 |
| OCCC1CO1 | 1.29 ± 0.01 |

| isomer | energy |
|---|---|
| CCCC(N)(Cl)C(C)=O | 0.00 |
| C[C@]1(O)CCC[C@]1(N)Cl | 0.00 |
| C=C(O)C(N)(Cl)CCC | 0.49 ± 0.03 |

| isomer | energy |
|---|---|
| C=C1C=NNC(=N)C1C | 0.00 |
| C=C1C=NN=C(N)C1C | 0.21 ± 0.03 |
| C=C(/C=N\N)C(C)C#N | 0.55 ± 0.03 |
| CC1=CN=NC(=N)C1C | 0.57 ± 0.03 |
| C=C(CN=N)C(C)C#N | 0.81 ± 0.03 |
| CC1C(=N)C/C1=C/N=N | 1.58 ± 0.03 |
| C=C1[C]NNC(=N)C1C | 1.84 ± 0.03 |

| isomer | energy |
|---|---|
| CC1(Cl)CC=NC1=O | 0.00 |
| C=C/N=C(/C)C(=O)Cl | 0.86 ± 0.02 |
| CC1(C(=O)Cl)CC=N1 | 1.00 ± 0.02 |
| C[C@]12C=CN1[C@]2(O)Cl | 2.90 ± 0.02 |

| isomer | energy |
|---|---|
| O=CCC=O | 0.00 |
| C=C/C=[O+]\[O-] | 4.08 ± 0.01 |
| C1[C@H]2OO[C@@H]12 | 4.30 ± 0.01 |

| isomer | energy |
|---|---|
| CCCC(OC)[SiH2]O | 0.00 |
| COCCC(C)O[SiH3] | 0.55 ± 0.02 |
| CO[C@H]([SiH3])C[C@@H](C)O | 1.68 ± 0.02 |

| isomer | energy |
|---|---|
| C=NC(=O)CC#CS | 0.00 |
| CN1C(=O)C=C=C1S | 0.37 ± 0.02 |
| C/N=C1/OC1C#CS | 1.36 ± 0.02 |